Computed reactions and their energies (gas phase, no zero-point energy; relative to separate molecules; machine-learned potential, ±0.8 kcal/mol)

B/N=C(\Cl)CC.N#CC([SiH3])Br
  B=N[C@](Cl)(CC)/N=C/[C@H]([SiH3])Br   energy change -6.4 kcal/mol  (addition)
  BNC(Cl)(CC)N=C=C([SiH3])Br   energy change -1.9 kcal/mol  (addition)
  BN([SiH2][C@H](Br)C#N)[C@H](Cl)CC   energy change -43.8 kcal/mol  (addition)